Calculated start, saddle point and product (gas phase, electronic energies; ±3 kJ/mol)

C/N=C(/C)CCCCN → C=C(CCCCN)NC ([1,3] hydrogen shift)

Reactant (Å):
C 2.074 1.870 -1.142
N 1.079 1.498 -2.135
C 0.415 0.421 -1.989
C -0.606 0.075 -3.034
C 0.532 -0.556 -0.841
C -0.420 -0.207 0.304
C -0.348 -1.220 1.436
C -1.275 -0.895 2.596
N -0.877 0.359 3.233
H 3.060 1.552 -1.486
H 1.904 1.457 -0.145
H 2.093 2.954 -1.066
H -1.579 -0.102 -2.574
H -0.687 0.881 -3.758
H -0.321 -0.846 -3.547
H 0.294 -1.556 -1.212
H 1.556 -0.592 -0.468
H -0.192 0.787 0.689
H -1.445 -0.165 -0.076
H -0.594 -2.214 1.054
H 0.680 -1.280 1.809
H -2.291 -0.767 2.219
H -1.295 -1.744 3.289
H 0.013 0.239 3.703
H -1.544 0.624 3.945

Transition state (Å), 267 kJ/mol above it:
C 1.780 2.118 -1.238
N 0.969 1.415 -2.223
C 0.273 0.327 -1.985
C -0.752 0.286 -3.001
C 0.535 -0.624 -0.866
C -0.452 -0.432 0.287
C -0.230 -1.439 1.405
C -1.082 -1.156 2.632
N -0.658 0.096 3.263
H 2.837 1.970 -1.452
H 1.568 1.790 -0.219
H 1.566 3.181 -1.308
H -1.578 0.951 -2.762
H 0.208 1.473 -3.252
H -1.088 -0.677 -3.379
H 0.433 -1.635 -1.266
H 1.559 -0.518 -0.499
H -0.359 0.576 0.692
H -1.469 -0.527 -0.099
H -0.444 -2.447 1.041
H 0.825 -1.435 1.701
H -2.123 -1.039 2.328
H -1.040 -2.015 3.310
H 0.247 -0.028 3.698
H -1.298 0.357 3.999

Product (Å), at 20 kJ/mol:
C 1.586 1.963 -1.129
N 0.347 1.624 -1.811
C 0.072 0.276 -2.069
C -0.471 -0.130 -3.225
C 0.330 -0.670 -0.933
C -0.509 -0.362 0.305
C -0.214 -1.326 1.445
C -1.007 -1.026 2.707
N -0.610 0.267 3.267
H 2.477 1.564 -1.623
H 1.565 1.593 -0.105
H 1.670 3.046 -1.084
H -0.656 0.562 -4.036
H 0.203 2.189 -2.633
H -0.768 -1.158 -3.360
H 0.121 -1.682 -1.281
H 1.389 -0.647 -0.663
H -0.336 0.659 0.638
H -1.568 -0.426 0.039
H -0.427 -2.350 1.128
H 0.855 -1.294 1.684
H -2.068 -0.966 2.457
H -0.890 -1.854 3.415
H 0.335 0.208 3.625
H -1.199 0.509 4.051

Changing bonds at start, saddle and product (Å; atoms numbered as listed): C4-H14 1.09, 1.55, 2.49; N2-H14 2.48, 1.28, 1.01


CCC(F)=C=CCN → C#CC(F)CC.C=N

Reactant (Å):
C 2.244 0.455 -1.409
C 0.772 0.554 -1.799
C -0.077 1.070 -0.690
F 0.241 2.347 -0.340
C -1.043 0.454 -0.063
C -1.982 -0.205 0.568
C -1.743 -1.031 1.812
N -0.385 -1.067 2.319
H 2.626 1.423 -1.093
H 2.840 0.113 -2.253
H 2.378 -0.248 -0.589
H 0.386 -0.421 -2.094
H 0.658 1.224 -2.653
H -3.003 -0.159 0.201
H -2.066 -2.055 1.614
H -2.399 -0.656 2.599
H 0.237 -1.426 1.606
H -0.069 -0.125 2.512

Transition state (Å), 222 kJ/mol above it:
C 2.278 0.078 -1.056
C 0.831 0.231 -1.504
C -0.040 0.778 -0.403
F 0.388 2.035 -0.021
C -1.434 0.628 -0.434
C -2.369 0.071 0.185
C -1.535 -0.885 1.718
N -0.216 -0.683 1.789
H 2.691 1.037 -0.752
H 2.889 -0.314 -1.866
H 2.349 -0.607 -0.213
H 0.416 -0.732 -1.802
H 0.763 0.897 -2.366
H -3.422 -0.119 0.165
H -1.849 -1.853 1.343
H -2.194 -0.425 2.449
H 0.092 0.013 0.604
H -0.026 0.098 2.415

Product (Å), at 90 kJ/mol:
C 2.283 0.205 -1.518
C 0.769 0.139 -1.643
C 0.082 0.586 -0.368
F 0.446 1.907 -0.100
C -1.376 0.516 -0.462
C -2.575 0.444 -0.560
C -1.443 -1.093 2.620
N -0.200 -0.839 2.698
H 2.609 1.222 -1.314
H 2.761 -0.126 -2.437
H 2.633 -0.432 -0.706
H 0.442 -0.880 -1.853
H 0.416 0.768 -2.461
H -3.631 0.396 -0.654
H -1.780 -1.839 1.908
H -2.207 -0.602 3.220
H 0.416 -0.010 0.483
H -0.029 -0.117 3.396

Changing bonds at start, saddle and product (Å; atoms numbered as listed): C6-C7 1.51, 1.99, 3.71; N8-H17 1.01, 1.41, 2.44; C3-H17 3.41, 1.27, 1.09